[3+2] cycloaddition, calculated (electronic energies, gas phase; relative to separate molecules; ±0.7 kcal/mol)

(barrier, reaction energy; kcal/mol)
C=[O+][O-].[SiH3]C1=CCC1 → [SiH3][C@@]12CC[C@@H]1OOC2: -3, -71
CSC1=CCC1.O=[O+][O-] → CS[C@@]12CC[C@@H]1OOO2: 0, -63
C1=C(c2cccs2)CC1.O=[O+][O-] → c1csc([C@@]23CC[C@@H]2OOO3)c1: 0, -58
C=CC1=CCC1.O=[O+][O-] → C=C[C@@]12CC[C@@H]1OOO2: 3, -60
C=[N+](C)[O-].OCC1=CCC1 → CN1C[C@@H]2CC[C@]2(CO)O1: 11, -43
C#[N+][O-].COc1ccc(C2=CCC2)cc1 → COc1ccc([C@@]23CC[C@@H]2C=NO3)cc1: 12, -48
C=[N+](C)[O-].NCC1=CCC1 → CN1C[C@@H]2CC[C@]2(CN)O1: 13, -42
C#CC1=CCC1.C=[N+](C)[O-] → CN1CC=C(C2=CCC2)O1: 13, -48
C#[N+][O-].C=C(C)C1=CCC1 → C=C(C)[C@@]12CC[C@@H]1C=NO2: 13, -48
C#[N+][O-].CC(C)C1=CCC1 → CC(C)[C@@]12C=NO[C@@H]1CC2: 16, -51
C=[N+]=[N-].CC1=CCC1 → C[C@@]12CC[C@@H]1N=NC2: 17, -41
C#[N+][O-].C1=C(c2ccccc2)CC1 → C1=C[C@@H]2ON=C[C@@H]2C(C2=CCC2)=C1: 18, -14
C1=CCC1.[N-]=[N+]=N → C1C[C@H]2N=NN[C@@H]12: 20, -30
CC#CC1=CCC1.[N-]=[N+]=N → Cc1[nH]nnc1C1=CCC1: 23, -64
C1=CCC1.O=[N+]([O-])O → ON1O[C@H]2CC[C@H]2O1: 26, -16